Computed reactions, easiest found (gas phase, no zero-point energy; products apart; closed-shell steps only)

{"reactant": "C=NSC(C)(NO)SC", "reactions_kcal_mol": [{"product": "CN=S.CS/C(C)=N/O", "barrier": 43, "reaction_energy": 21, "error": 2}, {"product": "C=NS/C(C)=N\\O.CS", "barrier": 48, "reaction_energy": 6, "error": 1, "type": "loss of methanethiol"}, {"product": "CN=S.CS/C(C)=N\\O", "barrier": 49, "reaction_energy": 24, "error": 2}, {"product": "C=NSNC(C)(O)SC", "barrier": 55, "reaction_energy": -34, "error": 1}, {"product": "C=[NH+][S-].CS/C(C)=N/O", "barrier": 65, "reaction_energy": 13, "error": 1}, {"product": "C=NSC.CC(=S)NO", "barrier": 65, "reaction_energy": 3, "error": 2}]}
{"reactant": "C[C@@H]1OC2=NC[C@@]1(C)C2", "reactions_kcal_mol": [{"product": "C=CC1(C)CNC(=O)C1", "barrier": 16, "reaction_energy": -79, "error": 1}, {"product": "C=C1O[C@@H](C)[C@@]2(C)CN12", "barrier": 34, "reaction_energy": -43, "error": 1, "type": "[1,3] shift of a group"}, {"product": "C[C@@H]1OC2=[NH+][CH-][C@@]1(C)C2", "barrier": 53, "reaction_energy": 2, "error": 2, "type": "[1,2] hydrogen shift"}, {"product": "C[C@@H]1OC2=C[C@]1(C)CN2", "barrier": 62, "reaction_energy": 26, "error": 2, "type": "[1,3] hydrogen shift"}]}
{"reactant": "CC1(C)[SiH2]C(Br)C=C1Cl", "reactions_kcal_mol": [{"product": "CC1(C)[SiH2]C=CC1(Cl)Br", "barrier": 39, "reaction_energy": 5, "error": 2, "type": "[1,3] shift of a group"}, {"product": "CC1(C)C(Cl)=CC[SiH]1Br", "barrier": 41, "reaction_energy": -37, "error": 1}, {"product": "CC(C)=C(Cl)/C=C\\[SiH2]Br", "barrier": 46, "reaction_energy": -14, "error": 1}, {"product": "C.CC1=C(Cl)C=C(Br)[SiH2]1", "barrier": 76, "reaction_energy": 17, "error": 1, "type": "loss of methane"}]}